Lowest calculated barriers found (gas phase, no zero-point energy; reactants and products apart; closed-shell steps only; machine-learned potential)

reaction, reaction energy, barrier (kJ/mol)
C=C1CNPS1.COCC(=O)F>>COCC(O)(F)CC1=CNPS1  -53 ± 4  139 ± 4
C=C1CNPS1.COCC(=O)F>>COCC(=O)CC1(F)CNPS1  -51 ± 4  171 ± 4
C=C1CNPS1.COCC(=O)F>>CO/C=C(\F)OC1(C)CNPS1  +42 ± 4  178 ± 4
C=C1CNPS1.COCC(=O)F>>COCC(F)OCC1=CNPS1  +15 ± 4  200 ± 4
COCC[C@@]1(C)[Br+][C@H]1C>>C[C@H](Br)[C@]1(C)CC[O+]1C  -12 ± 3  22 ± 3
COCC[C@@]1(C)[Br+][C@H]1C>>C[O+]1CCC(C)(Br)CC1  -53 ± 3  142 ± 3
COCC[C@@]1(C)[Br+][C@H]1C>>C/[O+]=C/C(C)(C)C(C)Br  -48 ± 3  148 ± 3
C=C1[SiH2]CCC1C>>C=C[SiH2]/C(C)=C/C  +61 ± 2  345 ± 9
C=C1[SiH2]CCC1C>>C[C@@H]1C[C@H]2[SiH2][C@@]12C  +150 ± 2  364 ± 9
C=C1[SiH2]CCC1C>>C=C1[C@@H](C)[C@H]2C[Si@@H]12.[H][H]  +268 ± 2  418 ± 2
C=CC(N=N)OC>>C/C=C/OC.N#N  -238 ± 2  50 ± 2
C=CC(N=N)OC>>C=C[CH-][OH+]C.N#N  +85 ± 2  149 ± 2
C=CC(N=N)OC>>C=C/C=N/N.C=O  +8 ± 2  181 ± 2
C=CC(N=N)OC>>C/C=C\N=N.C=O  +26 ± 2  203 ± 2
C=CC(N=N)OC>>C#C.CO/C=N/N  +120 ± 2  252 ± 2
C=CC(N=N)OC>>C=C/C(=N\N)OC  -63 ± 2  256 ± 2
C=CO[C@@H](CC)[C@H](C)Cl>>C/C=C/C(C)Cl.CC=O  +26 ± 3  203 ± 3
C=CO[C@@H](CC)[C@H](C)Cl>>CC/C=C(\C)Cl.CC=O  +29 ± 3  210 ± 3
C=CO[C@@H](CC)[C@H](C)Cl>>C/C=C\C(C)Cl.CC=O  +31 ± 3  210 ± 3
CC(C)(/N=C/O)NN>>CC(C)(NN)NC=O  -45 ± 2  154 ± 2
CC(C)(/N=C/O)NN>>CC1(C)NNC(O)N1  -26 ± 2  237 ± 2
OCCC(C[SiH3])CBr>>Br.C=C(C[SiH3])CCO  +78 ± 2  246 ± 3
OCCC(C[SiH3])CBr>>OCCCC(Br)C[SiH3]  -7 ± 2  266 ± 3
OCCC(C[SiH3])CBr>>CCC(CBr)C[SiH2]O  -180 ± 2  282 ± 3
OCCC(C[SiH3])CBr>>C=CC(C[SiH3])CBr.O  +47 ± 2  290 ± 2
OCCC(C[SiH3])CBr>>Br.OCCC1C[SiH2]C1  +59 ± 2  298 ± 2
OCCC(C[SiH3])CBr>>BrCC1CC[SiH2]C1.O  -56 ± 2  358 ± 2
OCCC(C[SiH3])CBr>>C=O.CC(C[SiH3])CBr  +74 ± 2  393 ± 2
C=C(Cl)C1C=N1.CCC1CN1>>C=C(Cl)C/N=C/N1CC1CC  -191 ± 3  271 ± 3
COC(=S)CP.N/N=C/SS>>COC(=S)CPC(NN)SS  -58 ± 3  176 ± 9
C=C[C@@]1(CCC)[C@H](F)[C@H]1CO>>C/C=C(CCC)\C(F)=C/CO  -55 ± 3  244 ± 9
C=C[C@@]1(CCC)[C@H](F)[C@H]1CO>>C=C/C(CCC)=C(\CO)CF  -38 ± 3  312 ± 3
C=C[C@@]1(CCC)[C@H](F)[C@H]1CO>>C=C[C@](CF)(CCC)[C@@H]1CO1  +16 ± 3  333 ± 3
C=C[C@@]1(CCC)[C@H](F)[C@H]1CO>>C[C@@H]1CC[C@@]2(C1)[C@H](F)[C@H]2CO  -71 ± 3  435 ± 4
C=C[C@@]1(CCC)[C@H](F)[C@H]1CO>>C=CC.C=C[C@H]1[C@H](F)[C@H]1CO  +107 ± 3  447 ± 3
C=CCC(C)=C=NOC>>C=CCC(C)C#N.C=O  -199 ± 3  76 ± 3
C=CCC(C)=C=NOC>>C=CCC(C)(C#N)OC  -238 ± 3  92 ± 9
C=CCC(C)=C=NOC>>C=C1CC(C)/C1=N\OC  -58 ± 3  244 ± 3
CN(O)C1CC1=O>>C/N=C/CC(=O)O  -349 ± 2  118 ± 2
CN(O)C1CC1=O>>C=CN(C)O.[C-]#[O+]  -88 ± 2  150 ± 2
CN(O)C1CC1=O>>CC=C=O.CN=O  +6 ± 2  191 ± 2
CN(O)C1CC1=O>>C=CC(=O)N(C)O  -162 ± 2  204 ± 2
CN(O)C1CC1=O>>C/[N+]([O-])=C\CC=O  -90 ± 2  234 ± 3
CN(O)C1CC1=O>>C/N=C1\CC1=O.O  -48 ± 2  262 ± 2